Computed reactions, easiest found (electronic energies, gas phase; relative to separate molecules; products in contact; from a machine-learned potential)

From CN1CSC1=O.CN1OC1(C)Cl
→ CC(=O)N(C)[S+]1CN(C)C1=O.[Cl-]: Ea = 34 ± 2 kcal/mol; reaction energy -29 ± 1 kcal/mol